Calculated reactions, lowest barriers found (gas phase, electronic energies; reactants and products apart; closed-shell steps only)

# BrC1=CNO1.CC12[CH-][S+]1O2

| product | barrier (kcal/mol) | reaction energy (kcal/mol) | kind |
|---|---|---|---|
| C[C@@]1([C@]2(Br)C=NO2)CSO1 | 20.6 ± 0.8 | -38.9 ± 0.7 |  |
| C[C@@H]1OS[C@H]1[C@@]1(Br)C=NO1 | 26.2 ± 0.7 | -38.2 ± 0.7 |  |
| C=C1OS[C@@H]1[C@H]1NO[C@@H]1Br | 37.0 ± 0.7 | -26.5 ± 0.7 |  |

# C[C@@H](F)C[C@](C)(N)F

| product | barrier (kcal/mol) | reaction energy (kcal/mol) | kind |
|---|---|---|---|
| CC(=N)CC(C)F.F | 42.2 ± 0.6 | 16.4 ± 0.6 | loss of hydrogen fluoride |
| C/C(N)=C\C(C)F.F | 46.8 ± 0.6 | 20.3 ± 0.6 | loss of hydrogen fluoride |
| C=C(N)CC(C)F.F | 47.5 ± 0.6 | 19.5 ± 0.6 | loss of hydrogen fluoride |
| C/C(N)=C/C(C)F.F | 48.6 ± 0.6 | 19.1 ± 0.6 | loss of hydrogen fluoride |
| C/C=C\C(C)(N)F.F | 67.4 ± 0.6 | 18.7 ± 0.6 | loss of hydrogen fluoride |
| C/C(F)=C\C(C)F.N | 74.9 ± 0.6 | 26.5 ± 0.6 | loss of ammonia |
| C/C(F)=C/C(C)F.N | 77.3 ± 0.6 | 25.6 ± 0.6 | loss of ammonia |
| C=C(F)CC(C)F.N | 82.5 ± 0.6 | 26.7 ± 0.6 | loss of ammonia |
| C.CC(F)CC(=N)F | 99.1 ± 2.1 | 18.4 ± 0.6 | loss of methane |
| CC(=N)F.CC(C)F | 106.8 ± 0.6 | 17.6 ± 0.6 |  |

# COCSCCCN

| product | barrier (kcal/mol) | reaction energy (kcal/mol) | kind |
|---|---|---|---|
| C=CCSCOC.N | 71.5 ± 0.6 | 17.1 ± 0.6 | loss of ammonia |
| C=N.CCSCOC | 107.5 ± 0.6 | 21.1 ± 0.6 |  |

# C=Cc1ccnc(B(O)O)n1

| product | barrier (kcal/mol) | reaction energy (kcal/mol) | kind |
|---|---|---|---|
| OB1OCC=C2C=CN=C1N2 | 98.0 ± 0.8 | 55.4 ± 0.8 |  |
| C=C[n+]1[c-]ccnc1B(O)O | 114.6 ± 2.1 | 53.2 ± 0.8 | [1,2] shift of a group |

# CCO/C(=C/Br)C(N)(Cl)CC

| product | barrier (kcal/mol) | reaction energy (kcal/mol) | kind |
|---|---|---|---|
| CCO/C(=C/Br)C(=N)CC.Cl | 18.2 ± 0.8 | 11.8 ± 0.8 | loss of hydrogen chloride |
| C/C=C(Cl)\C(=C/Br)OCC.N | 77.1 ± 0.8 | 15.7 ± 0.8 | loss of ammonia |
| CC=O.CCC(N)(Cl)/C=C\Br | 103.8 ± 0.8 | 5.5 ± 0.8 | loss of acetaldehyde |

# OB(O)c1ccncn1

| product | barrier (kcal/mol) | reaction energy (kcal/mol) | kind |
|---|---|---|---|
| O[B-](O)=C1C=CN=C=[NH+]1 | 94.1 ± 0.6 | 51.2 ± 0.6 | [1,2] hydrogen shift |
| [C-]#[N+]/C=C\C(=N)B(O)O | 97.9 ± 0.6 | 49.5 ± 0.6 |  |

# Nc1ccnc(CC(=O)O)n1

| product | barrier (kcal/mol) | reaction energy (kcal/mol) | kind |
|---|---|---|---|
| Cc1nccc(N)n1.O=C=O | 75.7 ± 0.8 | -4.7 ± 0.8 | loss of carbon dioxide |
| Nc1ccnc(C=C=O)n1.O | 76.2 ± 0.8 | 33.0 ± 0.8 | loss of water |
| N=C1CC=NC(CC(=O)O)=N1 | 82.5 ± 0.8 | 31.9 ± 0.8 | hydrogen shift |
| NC1=NC2=NCC1OC(=O)C2 | 115.3 ± 0.8 | 61.6 ± 0.8 |  |

# CC[C@@H]1C[C@@]1(O)[C@H](C)O

| product | barrier (kcal/mol) | reaction energy (kcal/mol) | kind |
|---|---|---|---|
| CC[C@H](C)C(=O)[C@H](C)O | 69.1 ± 0.4 | -21.2 ± 0.4 |  |